Easiest reactions found, calculated (gas phase, no zero-point energy; reactants and products apart; closed-shell steps only)

Start: CCC1CCC=C=N1

| product | reaction energy (eV) | barrier (eV) | kind |
|---|---|---|---|
| C=CC#N.C=CCC | -0.54 ± 0.02 | 1.00 ± 0.02 | retro-[4+2] cycloaddition |
| C/C=C/CCCC#N | -1.72 ± 0.02 | 1.09 ± 0.02 |  |
| C1=CN=CCC1.C=C | -0.37 ± 0.02 | 2.17 ± 0.02 | loss of ethylene |
| C#C/N=C\CC.C=C | 1.17 ± 0.02 | 2.23 ± 0.03 | retro-[4+2] cycloaddition |


Start: OCC1=C(S)C1

| product | reaction energy (eV) | barrier (eV) | kind |
|---|---|---|---|
| C=C1CC1=S.O | 0.21 ± 0.02 | 1.64 ± 0.02 | loss of water |
| O/C=C1\CC1=S.[H][H] | 0.93 ± 0.02 | 2.09 ± 0.02 | loss of hydrogen |
| CC(=C=S)CO | -1.33 ± 0.02 | 2.17 ± 0.02 |  |
| C=O.CC#CS | 0.07 ± 0.02 | 2.28 ± 0.02 | loss of formaldehyde |
| OCC1=CC1=S.[H][H] | 1.03 ± 0.02 | 2.72 ± 0.02 | loss of hydrogen |
| C=O.SC1=CC1 | 0.92 ± 0.02 | 3.13 ± 0.09 | loss of formaldehyde |
| C=C1C=C1S.O | 0.57 ± 0.02 | 3.26 ± 0.09 | loss of water |


Start: C/C(C=S)=C/O.CN(CCl)CCl

| product | reaction energy (eV) | barrier (eV) | kind |
|---|---|---|---|
| C/C(=C/SC(Cl)N(C)CCl)CO | -0.22 ± 0.04 | 2.54 ± 0.09 | addition |
| C/C(=C/O)[C@H](S)[C@@H](Cl)N(C)CCl | -0.40 ± 0.04 | 3.11 ± 0.04 | addition |
| C[C@H](C=S)[C@@H](O)CN(CCl)CCl | -0.40 ± 0.04 | 3.85 ± 0.04 | addition |


Start: CNC1C=NOCO1

| product | reaction energy (eV) | barrier (eV) | kind |
|---|---|---|---|
| C=O.CN/C=C/N=O | 1.25 ± 0.02 | 1.53 ± 0.03 | retro-[4+2] cycloaddition |
| CNC(C=N)OC=O | -1.75 ± 0.02 | 2.41 ± 0.09 |  |
| CNC1[C]NOCO1 | 1.49 ± 0.02 | 3.35 ± 0.02 | [1,2] hydrogen shift |


Start: CS/C(N)=C\O.N#C/N=C1\CO1

| product | reaction energy (eV) | barrier (eV) | kind |
|---|---|---|---|
| CSC(=N)C(O)C(=N)/N=C1\CO1 | -0.96 ± 0.04 | 1.13 ± 0.04 | addition |
| CS[C@]1(N)[C@H](O)N=C=N[C@@]12CO2 | 0.01 ± 0.04 | 1.20 ± 0.04 | [4+2] cycloaddition |


Start: CN1CSC(=O)C(=O)O1

| product | reaction energy (eV) | barrier (eV) | kind |
|---|---|---|---|
| C=NCSC(=O)C(=O)O | -1.34 ± 0.03 | 1.76 ± 0.03 |  |
| C/N=C/SC(=O)C(=O)O | -1.56 ± 0.03 | 2.03 ± 0.03 |  |
| C/N=C\SC(=O)C(=O)O | -1.48 ± 0.03 | 2.12 ± 0.03 |  |
| CN1CSC(=O)O1.[C-]#[O+] | -0.20 ± 0.03 | 2.16 ± 0.03 | loss of carbon monoxide |
| CNC=S.O=C=O.[C-]#[O+] | -2.29 ± 0.03 | 2.56 ± 0.03 |  |